Calculated reactions, lowest barriers found (gas phase, electronic energies; reactants and products apart; closed-shell steps only; from a machine-learned potential)

{"reactant": "COCOCOC.O=CO", "reactions_kj_mol": [{"product": "COCOC(OC)C(O)O", "reaction_energy": -2, "barrier": 373, "error": 2, "type": "addition"}]}

---

{"reactant": "O=CC(/C=C/CCO)C1CC1", "reactions_kj_mol": [{"product": "O/C=C(\\C=C\\CCO)C1CC1", "reaction_energy": 14, "barrier": 303, "error": 2, "type": "[1,3] hydrogen shift"}, {"product": "O=C[C@@H](C1CC1)[C@@H]1CCCO1", "reaction_energy": -44, "barrier": 310, "error": 2}, {"product": "CC/C=C(C=O)/C=C/CCO", "reaction_energy": -47, "barrier": 312, "error": 9}, {"product": "O=C[C@@H](C1CC1)[C@H]1CCCO1", "reaction_energy": -43, "barrier": 324, "error": 2}, {"product": "C/C=C/C(C=O)C1CC1.C=O", "reaction_energy": 78, "barrier": 401, "error": 2, "type": "loss of formaldehyde"}]}